Computed activation energies (gas phase, electronic energies; closed-shell steps only; machine-learned potential, ±0.6 kcal/mol)

C[C:1]1=C=C[O:2][CH2:3][P:4]1Cl → C[C:1]#CC=[O:2].Cl[P:4]=[CH2:3] (retro-[4+2] cycloaddition): broken C1-P4, O2-C3; barrier 28 kcal/mol

CC1=C=[CH:1][O:2][CH2:3][P:4]1Cl → C/C(C#[CH:1])=[P:4]\Cl.[O:2]=[CH2:3] (retro-[4+2] cycloaddition): broken C1-O2, C3-P4; barrier 33 kcal/mol

CC1=C=[CH:1][O:2][CH2:3][P:4]1Cl → C/C(C#[CH:1])=[P:4]/Cl.[O:2]=[CH2:3] (retro-[4+2] cycloaddition): broken C1-O2, C3-P4; barrier 38 kcal/mol

C[C:1]1=C=[CH:2][O:3][CH2:4]P1Cl → C[CH:1](C#[CH:2])P(Cl)[CH:4]=[O:3] (rearrangement): broken C2-O3, C4-H5; formed C1-H5; barrier 50 kcal/mol

CC#C/C([CH3:1])=[N:2]\CC → CC#CC(=[CH2:1])[NH:2]CC ([1,3] hydrogen shift): broken C1-H3; formed N2-H3; barrier 66 kcal/mol